Easiest calculated reactions found for C=CC(=O)CCC#N, by partner (gas phase, no zero-point energy; relative to separate molecules; closed-shell steps only; from a machine-learned potential, ±3 kJ/mol)

barrier and reaction energy in kJ/mol
dimethylborane → CB(C)C(C)C(=O)CCC#N   7   -147
phosphine → C=CC(=O)CCC(=N)P   231   -21
vinyl alcohol → N#CCCC(=O)CCCC=O   84   -134
hydrogen chloride → N#CCC/C(O)=C/CCl   58   -35
phenol → N#CCCC(=O)[C@@H]1C[C@]2(O)C=C[C@H]1C=C2   120   16
ethanol → CCOCCC(=O)CCC#N   163   -67